Calculated reaction energies (gas phase, electronic energies; reactants and products apart; closed-shell steps only)

C#COCCS.C=C1CCP1

| product | reaction energy (eV) |
|---|---|
| C=C(CC1=PCC1)OCCS | -2.42 ± 0.03 |
| C=C([PH-])CCC=C=[O+]CCS | 0.43 ± 0.09 |

CNO[C@@H]1OCC[C@H]1C

| product | reaction energy (eV) |
|---|---|
| C=N.C[C@@H]1CCO[C@H]1O | -0.76 ± 0.03 |
| CC1=COCC1.CNO | 0.97 ± 0.03 |

CC1=NCSC=C1Cl

| product | reaction energy (eV) |
|---|---|
| C=N/C(C)=C(/Cl)C=S | 0.95 ± 0.03 |
| C[C@@]12N=CS[C@@H]1[C@H]2Cl | 0.31 ± 0.02 |
| CC1=C(Cl)CSC=N1 | -0.05 ± 0.02 |

CC1(Cl)CC=CN(OCN)O1

| product | reaction energy (eV) |
|---|---|
| C=C/C=N/OCN.CC(=O)Cl | -0.99 ± 0.03 |
| C[C@@]1(Cl)CC[C@@H]2NCON2O1 | -0.66 ± 0.03 |

N#C[C@@]1(Cl)N[C@H]1F

| product | reaction energy (eV) |
|---|---|
| N#C[C-](Cl)/[NH+]=C/F | 0.77 ± 0.02 |
| N#CC(=N)C(F)Cl | -0.74 ± 0.02 |
| Cl.N#CC1=NC1F | 0.87 ± 0.02 |
| F.N#CC1(Cl)C=N1 | 0.78 ± 0.02 |
| N#C[C@]1(F)N[C@@H]1Cl | -0.02 ± 0.02 |

C/N=C(\CN(C)C)C(C)C

| product | reaction energy (eV) |
|---|---|
| C=NC(=C)C(C)C.CNC | 0.84 ± 0.03 |
| CNC(CN(C)C)=C(C)C | 0.16 ± 0.03 |